Computed reactions and their energies (electronic energies, gas phase; products apart; from a machine-learned potential, ±0.7 kcal/mol)

From COB(O)C(Br)C1=NCN1
- C=NC(=N)C(Br)B(O)OC: reaction energy -10 kcal/mol
- COB([O-])C(Br)C#[N+]CN: reaction energy +30 kcal/mol
- C=N.COB(O)C(Br)C#N: reaction energy +5 kcal/mol
- NC/N=C1\COB(O)C1Br: reaction energy -18 kcal/mol